Computed reactions, easiest found (gas phase, electronic energies; products apart; closed-shell steps only; from a machine-learned potential)

{"reactant": "C=C(OCF)C(=N)O", "reactions_kcal_mol": [{"product": "C=C(OCF)C(N)=O", "reaction_energy": -12.3, "barrier": 35.4, "error": 0.6, "type": "[1,3] hydrogen shift"}, {"product": "CC1(OCF)OC1=N", "reaction_energy": 19.0, "barrier": 56.8, "error": 0.6}, {"product": "C=C(C#N)OCF.O", "reaction_energy": 14.8, "barrier": 67.7, "error": 0.6, "type": "loss of water"}, {"product": "CC1(OCF)N=C1O", "reaction_energy": 24.0, "barrier": 71.1, "error": 2.1}, {"product": "C=COCF.N=C=O", "reaction_energy": 4.6, "barrier": 81.6, "error": 0.6, "type": "loss of isocyanic acid"}, {"product": "C#CC(=N)O.OCF", "reaction_energy": 35.5, "barrier": 85.4, "error": 0.6}]}

* * *

{"reactant": "CC=C=C1CON1C(=O)O", "reactions_kcal_mol": [{"product": "C/C=C/C1=NOC1.O=C=O", "reaction_energy": -34.5, "barrier": 24.4, "error": 0.7, "type": "loss of carbon dioxide"}, {"product": "C/C=C\\C1=NOC1.O=C=O", "reaction_energy": -33.7, "barrier": 24.7, "error": 0.7, "type": "loss of carbon dioxide"}, {"product": "CC1C#CCO/N=C(\\O)O1", "reaction_energy": 25.9, "barrier": 42.3, "error": 0.7, "type": "[3,3] sigmatropic shift"}]}

* * *

{"reactant": "CC(=S)S/C(CS)=C(\\C)F", "reactions_kcal_mol": [{"product": "CC(=S)SC/C(S)=C(/C)F", "reaction_energy": -1.1, "barrier": 42.4, "error": 0.7}, {"product": "[CH2-]/C(F)=C(/CS)[S+]1SC1C", "reaction_energy": 39.1, "barrier": 56.4, "error": 0.8}, {"product": "C=C(S)S/C(CS)=C(\\C)F", "reaction_energy": 10.5, "barrier": 59.9, "error": 0.7, "type": "[1,3] hydrogen shift"}]}

* * *

{"reactant": "C=CC(C)N(C)OC", "reactions_kcal_mol": [{"product": "C/C=C/C.C=NOC", "reaction_energy": 8.0, "barrier": 57.1, "error": 0.6}, {"product": "C=CC(C)N=C.CO", "reaction_energy": -15.9, "barrier": 57.9, "error": 0.6, "type": "loss of methanol"}, {"product": "C=CC(C)NC.C=O", "reaction_energy": -17.2, "barrier": 59.5, "error": 2.1, "type": "loss of formaldehyde"}, {"product": "C[C@H]1CON(C)[C@@H]1C", "reaction_energy": -21.8, "barrier": 93.8, "error": 0.6}]}

* * *

{"reactant": "C=CC(C)([SiH3])CO", "reactions_kcal_mol": [{"product": "C/C=C(\\C)[SiH3].C=O", "reaction_energy": 16.6, "barrier": 43.2, "error": 0.5, "type": "loss of formaldehyde"}, {"product": "C[C@H]1[SiH2][C@@]1(C)CO", "reaction_energy": 9.1, "barrier": 54.5, "error": 0.5}, {"product": "C[C@H]1OC[C@]1(C)[SiH3]", "reaction_energy": 7.1, "barrier": 71.4, "error": 0.5}, {"product": "CC1([SiH3])CCOC1", "reaction_energy": -7.9, "barrier": 76.0, "error": 0.5}, {"product": "C=CC(C)[SiH3].C=O", "reaction_energy": 19.5, "barrier": 88.3, "error": 0.5, "type": "loss of formaldehyde"}]}

* * *

{"reactant": "C/C(F)=C1/CC(N)CO1", "reactions_kcal_mol": [{"product": "C=C(OCC=N)C(C)F", "reaction_energy": 13.1, "barrier": 65.4, "error": 0.7}, {"product": "C/C(F)=C1/C=CCO1.N", "reaction_energy": 12.0, "barrier": 65.8, "error": 0.6, "type": "loss of ammonia"}, {"product": "C=C=C1CC(N)CO1.F", "reaction_energy": 29.1, "barrier": 74.1, "error": 0.6, "type": "loss of hydrogen fluoride"}, {"product": "C/C(F)=C(/C)OCC=N", "reaction_energy": 15.2, "barrier": 99.9, "error": 0.6}, {"product": "CO/C(CC=N)=C(\\C)F", "reaction_energy": 15.9, "barrier": 102.2, "error": 0.6}, {"product": "CC1=C(F)CC(N)CO1", "reaction_energy": -3.9, "barrier": 103.0, "error": 0.6}]}